Easiest reactions found, calculated (gas phase, electronic energies; products apart; from a machine-learned potential)

Start: C=C=C(OC)OC
→ C=O.CC#COC: Ea = 221 ± 1 kJ/mol, energy change 75 ± 1 kJ/mol  (loss of formaldehyde)
→ C=C(C)C(=O)OC: Ea = 229 ± 1 kJ/mol, energy change -246 ± 1 kJ/mol  ([1,3] shift of a group)
→ COC#CCOC: Ea = 290 ± 1 kJ/mol, energy change 47 ± 1 kJ/mol  ([1,3] shift of a group)
→ C#CC(OC)OC: Ea = 346 ± 1 kJ/mol, energy change 8 ± 1 kJ/mol  ([1,3] hydrogen shift)

---

Start: CCC[C@H](C)COC[C@H](N)O
→ CCCC(C)COCC=O.N: Ea = 180 ± 3 kJ/mol, energy change 62 ± 3 kJ/mol  (loss of ammonia)
→ CCCC(C)COCC=N.O: Ea = 247 ± 3 kJ/mol, energy change 70 ± 3 kJ/mol  (loss of water)
→ CC1CCCC1.NC(O)CO: Ea = 429 ± 3 kJ/mol, energy change 3 ± 3 kJ/mol

---

Start: C/C(CC=O)=C(\C)CC(C)F
→ C/C(=C/[C@H](C)F)[C@]1(C)C[C@@H]1O: Ea = 201 ± 3 kJ/mol, energy change 73 ± 3 kJ/mol
→ C=C1C[C@H](O)[C@@]1(C)C[C@H](C)F: Ea = 247 ± 3 kJ/mol, energy change 45 ± 3 kJ/mol
→ C=C(C)C(C)CC=O.C=CF: Ea = 272 ± 3 kJ/mol, energy change 121 ± 3 kJ/mol
→ CC(/C=C/O)=C(\C)CC(C)F: Ea = 276 ± 3 kJ/mol, energy change 21 ± 3 kJ/mol  ([1,3] hydrogen shift)
→ CC1=CCO[C@]1(C)C[C@H](C)F: Ea = 293 ± 3 kJ/mol, energy change -15 ± 3 kJ/mol
→ C=C1CCO[C@]1(C)C[C@H](C)F: Ea = 315 ± 9 kJ/mol, energy change 1 ± 3 kJ/mol
→ C/C=C(\C)CC(C)F.C=C=O: Ea = 371 ± 3 kJ/mol, energy change 90 ± 3 kJ/mol  (loss of ketene)

---

Start: COC(C)(N)/N=C/[SiH3]
→ C/C(N)=N/C[SiH3].C=O: Ea = 171 ± 2 kJ/mol, energy change 19 ± 2 kJ/mol  (loss of formaldehyde)
→ CC(=N)/N=C/[SiH3].CO: Ea = 204 ± 2 kJ/mol, energy change 60 ± 2 kJ/mol  (loss of methanol)
→ C=C(/N=C/[SiH3])OC.N: Ea = 307 ± 2 kJ/mol, energy change 73 ± 2 kJ/mol  (loss of ammonia)
→ C.COC(=N)/N=C/[SiH3]: Ea = 436 ± 2 kJ/mol, energy change 33 ± 2 kJ/mol  (loss of methane)

---

Start: C=C(O)/C(F)=C(\F)C(N)O
→ C=C(O)/C(F)=C(\F)C=O.N: Ea = 181 ± 3 kJ/mol, energy change 48 ± 3 kJ/mol  (loss of ammonia)
→ C=C(O)/C(F)=C(\F)C=N.O: Ea = 220 ± 3 kJ/mol, energy change 43 ± 3 kJ/mol  (loss of water)
→ CC(=O)/C(F)=C(\F)C(N)O: Ea = 250 ± 3 kJ/mol, energy change -41 ± 3 kJ/mol  ([1,3] hydrogen shift)

---

Start: CC(C)=C(O)OC(C)C
→ C=CC.CC(C)C(=O)O: Ea = 162 ± 2 kJ/mol, energy change -34 ± 2 kJ/mol  (loss of propene)
→ CC(C)=C=O.CC(C)O: Ea = 188 ± 2 kJ/mol, energy change 64 ± 2 kJ/mol
→ CC(C)C(C)(C)C(=O)O: Ea = 284 ± 8 kJ/mol, energy change -134 ± 2 kJ/mol  ([1,3] shift of a group)